Loss of hydrogen sulfide, calculated (gas phase, electronic energies; products apart; closed-shell steps only; ±0.5 kcal/mol)

reaction energy in kcal/mol
C/C(O)=C(\C)C1(S)CC1 → CC(=O)C(C)=C1CC1.S: +17
CC(N)=C=CS → C#CC(C)=N.S: +18
COC(C)=C=C(O)S → COC(C)=C=C=O.S: +9
CC(C)[C@]1(F)N[C@@H](S)C=C1F → CC(C)C1(F)N=CC=C1F.S: +19
C[C@H](O)[C@@H](O)S → CC(O)C=O.S: +13
CC(=O)NC[C@H](O)[C@H](O)S → CC(=O)NCC(O)C=O.S: +12
C/C(O)=C(\C)C1(S)CC1 → C=C(O)C(C)=C1CC1.S: +28
C[C@H](O)[C@H](O)S → C/C(O)=C\O.S: +23
CCCC(=S)S → CCC=C=S.S: +30
CCC[C@H](C)[C@H](N)S → CCC/C(C)=C/N.S: +16
OCC(O)CS → C=C(O)CO.S: +18
OCC(O)CS → O=CCCO.S: +11